Calculated barriers for different R in [R]CC(O)OC (loss of methanol) (electronic energies, gas phase; products apart; closed-shell steps only; lowest routes found; from a machine-learned potential, ±0.02 eV)

R = dimethylamino: COC(O)CN(C)C → CN(C)/C=C/O.CO

| R | barrier (eV) | reaction energy (eV) |
|---|---|---|
| silyl | 2.84 | 0.86 |
| trimethylsilyl | 2.87 | 0.87 |
| dihydroxyboryl | 2.87 | 0.81 |
| trifluoromethyl | 2.90 | 0.99 |
| difluoromethyl | 3.15 | 1.05 |
| fluoromethyl | 3.16 | 0.99 |
| cyanomethyl | 3.16 | 1.07 |
| dimethylamino | 3.32 | 1.01 |
| amino | 3.36 | 1.17 |